Easiest reactions found, calculated (electronic energies, gas phase; products apart; closed-shell steps only; from a machine-learned potential)

Reactions of CCS/C=C(\C)PC
→ C=C.CPC(C)C=S: Ea = 51.9 ± 0.6 kcal/mol, ΔE 27.8 ± 0.6 kcal/mol  (loss of ethylene)
→ C=C(C=S)PC.CC: Ea = 69.0 ± 2.1 kcal/mol, ΔE 21.8 ± 0.6 kcal/mol  (loss of ethane)
→ C.CCSC=C=PC: Ea = 100.0 ± 2.1 kcal/mol, ΔE 28.6 ± 0.6 kcal/mol  (loss of methane)

Reactions of CC1(C(=S)/C(Cl)=N\S)NO1
→ CC(=O)/C([S-])=C(/Cl)N=[SH]#[NH+]: Ea = 28.9 ± 0.8 kcal/mol, ΔE -14.3 ± 0.7 kcal/mol
→ C/C(=[NH+]/[O-])C(=S)/C(Cl)=N\S: Ea = 43.0 ± 2.1 kcal/mol, ΔE -10.7 ± 0.7 kcal/mol  (ring opening)
→ C[C@]12ON1[C@@]2(S)/C(Cl)=N\S: Ea = 52.4 ± 0.8 kcal/mol, ΔE 19.2 ± 0.7 kcal/mol

Reactions of CC[C@](S)(OC)[C@@H](C)N
→ CC/C(OC)=C(\C)N.S: Ea = 52.5 ± 0.7 kcal/mol, ΔE 17.0 ± 0.6 kcal/mol  (loss of hydrogen sulfide)
→ CC.COC(=S)C(C)N: Ea = 76.5 ± 0.6 kcal/mol, ΔE 5.5 ± 0.6 kcal/mol  (loss of ethane)

Reactions of CC/N=C(/O)N1OC(=O)O1
→ CC/N=C(/O)N=O.O=C=O: Ea = 31.5 ± 2.1 kcal/mol, ΔE -33.0 ± 2.1 kcal/mol  (retro-[2+2] cycloaddition)
→ CCNC(=O)N1OC(=O)O1: Ea = 35.5 ± 0.7 kcal/mol, ΔE -17.9 ± 0.7 kcal/mol  ([1,3] hydrogen shift)
→ C/C=N/C(O)=N/OC(=O)O: Ea = 40.9 ± 0.9 kcal/mol, ΔE -49.9 ± 0.7 kcal/mol

Reactions of N#C/C=[NH+]/[B-](F)(F)F
→ F.N#C/C=N/B(F)F: Ea = 41.2 ± 0.6 kcal/mol, ΔE 37.7 ± 0.6 kcal/mol  (loss of hydrogen fluoride)
→ N#CC(F)NB(F)F: Ea = 41.4 ± 0.6 kcal/mol, ΔE 9.6 ± 0.6 kcal/mol  ([1,3] shift of a group)
→ C#N.FB(F)F.[C-]#[NH+]: Ea = 90.2 ± 0.6 kcal/mol, ΔE 37.4 ± 0.6 kcal/mol

Reactions of O=NC1(F)CCC1=S
→ O/N=C(/F)CC=C=S: Ea = 36.1 ± 0.6 kcal/mol, ΔE -16.2 ± 0.6 kcal/mol
→ FC1=NOC(=S)CC1: Ea = 36.1 ± 0.7 kcal/mol, ΔE -35.9 ± 0.6 kcal/mol  ([1,3] shift of a group)
→ FC1=CCC1=S.N=O: Ea = 46.2 ± 0.6 kcal/mol, ΔE 28.4 ± 0.6 kcal/mol
→ ON1SC2=CCC21F: Ea = 53.7 ± 0.6 kcal/mol, ΔE 36.3 ± 0.6 kcal/mol

Reactions of C[C@H](N)[C@@H](Br)/C=C/N
→ C[C@H](N)/C=C/[C@H](N)Br: Ea = 23.6 ± 0.6 kcal/mol, ΔE 2.6 ± 0.6 kcal/mol  ([1,3] shift of a group)
→ CC=N.NC/C=C/Br: Ea = 60.3 ± 0.6 kcal/mol, ΔE 29.0 ± 0.6 kcal/mol
→ C[C@@H]1N[C@H](N)C[C@@H]1Br: Ea = 72.7 ± 0.7 kcal/mol, ΔE -8.1 ± 0.6 kcal/mol
→ C=CC(Br)/C=C/N.N: Ea = 73.3 ± 0.6 kcal/mol, ΔE 18.9 ± 0.6 kcal/mol  (loss of ammonia)
→ C[C@@H]1N[C@@H](CN)[C@@H]1Br: Ea = 94.9 ± 0.6 kcal/mol, ΔE 12.2 ± 0.6 kcal/mol

Reactions of C[C@H](C#N)[Si@H](Br)CON
→ C=O.C[C@H](C#N)[Si@@H](N)Br: Ea = 42.3 ± 0.6 kcal/mol, ΔE -43.8 ± 0.6 kcal/mol  (loss of formaldehyde)
→ C[C@H](C#N)[Si@H](Br)OCN: Ea = 46.6 ± 0.7 kcal/mol, ΔE -70.2 ± 0.6 kcal/mol
→ C[C@H](C#N)[Si@H](CBr)ON: Ea = 51.3 ± 0.6 kcal/mol, ΔE -6.3 ± 0.6 kcal/mol
→ C[C@H](C#N)[Si@H](Br)C=O.N: Ea = 63.0 ± 0.6 kcal/mol, ΔE -23.1 ± 0.7 kcal/mol  (loss of ammonia)